Isomers by computed energy, kJ/mol (gas phase, no zero-point energy; best shapes found; ±3 kJ/mol)

isomer,energy
C/C=N/NN(C)C(=O)C=S,0
C/N=C(\C=S)OC(C)N=N,12
CC1Oc2csn1[nH]n2C,224